Calculated reactions (gas phase, no zero-point energy; relative to separate molecules; closed-shell steps only; machine-learned potential)

**N/C=N\C(=O)C1C=CCO1**
→ N[C@@H](N=C=O)[C@@H]1C=COC1: Ea = 187 ± 3 kJ/mol  ([3,3] sigmatropic shift)

**C=C(Br)C1=C(C)C1**
→ C=C1C/C1=C(/C)Br: Ea = 189 ± 2 kJ/mol  ([1,5] hydrogen shift)
→ Br.C=C=C1CC1=C: Ea = 213 ± 3 kJ/mol  (loss of hydrogen bromide)
→ Br.C=C=C1C=C1C: Ea = 242 ± 2 kJ/mol  (loss of hydrogen bromide)
→ CC1=CC/1=C(\C)Br: Ea = 267 ± 2 kJ/mol  ([1,5] hydrogen shift)
→ C=CC(=C)C(=C)Br: Ea = 287 ± 2 kJ/mol
→ CC1=C=C(Br)CC1: Ea = 304 ± 2 kJ/mol  ([1,3] shift of a group)

**NN=C=C1CCNC(=S)C1=O**
→ NN=C=C1CCN=C(S)C1=O: Ea = 150 ± 3 kJ/mol  ([1,3] hydrogen shift)
→ C=CC(=C=NN)C(=O)C(=N)S: Ea = 300 ± 4 kJ/mol
→ N=CCC(=C=NN)C(=O)C=S: Ea = 328 ± 3 kJ/mol
→ C=NC(=S)C(=O)C(C)=C=NN: Ea = 480 ± 3 kJ/mol

**CCC[OH+]COC**
→ CCCOC[OH+]C: Ea = 95 ± 1 kJ/mol  ([1,3] hydrogen shift)
→ C=O.CCC[OH+]C: Ea = 251 ± 1 kJ/mol  (loss of formaldehyde)
→ C.CCC[OH+]C=O: Ea = 328 ± 1 kJ/mol  (loss of methane)
→ CCC1C[OH+]1.CO: Ea = 454 ± 2 kJ/mol  (loss of methanol)

**C=C1CCBO1.O=C=C=C(S)S**
→ CC1(C(=C=O)C(=S)S)CCBO1: Ea = 59 ± 4 kJ/mol  (addition)
→ OC(=C=C(S)S)CC1=CCBO1: Ea = 114 ± 4 kJ/mol  (addition)
→ O=C(C=C(S)S)CC1=CCBO1: Ea = 137 ± 4 kJ/mol  (addition)
→ C=C1CCB(C(S)(S)C#CO)O1: Ea = 329 ± 4 kJ/mol  (addition)

**C[C@@H]1O[C@@]2(F)C[C@@H]12**
→ C/C=C/CC(=O)F: Ea = 128 ± 2 kJ/mol
→ C[C@H](O)[C@@H]1C=C1F: Ea = 303 ± 9 kJ/mol

**CS/C=C\C(C)C**
→ C.CC(C)=CC=S: Ea = 290 ± 2 kJ/mol  (loss of methane)

**C/C([SiH3])=C/N(C)C**
→ C#CC.CN(C)[SiH3]: Ea = 236 ± 2 kJ/mol
→ CC([SiH2-])C=[N+](C)C: Ea = 270 ± 2 kJ/mol  ([1,2] hydrogen shift)

**C[C@@H]1C[C@H](C)OCO1**
→ [CH]O[C@@H](C)C[C@@H](C)O: Ea = 329 ± 1 kJ/mol
→ C/C=C\C(C)OCO: Ea = 360 ± 1 kJ/mol
→ COC(C)CC(C)=O: Ea = 424 ± 8 kJ/mol

**C=C=C1[C@H]2CC[C@@H]1CC2**
→ CC#CC1CC=CCC1: Ea = 364 ± 2 kJ/mol

**C=NC/C=N/C(C)=S**
→ C=NCC1N=C(C)S1: Ea = 86 ± 2 kJ/mol  (ring closure (ring of 4))
→ CC1=NC2CN2CS1: Ea = 109 ± 3 kJ/mol
→ C#N.C=CNC(C)=S: Ea = 189 ± 2 kJ/mol  (loss of hydrogen cyanide)
→ C=N/C=C/NC(C)=S: Ea = 262 ± 2 kJ/mol  ([1,3] hydrogen shift)

**OC[C@@H]1C[C@H](Cl)O1**
→ Cl.OCC1C=CO1: Ea = 193 ± 2 kJ/mol  (loss of hydrogen chloride)
→ C=CCO.O=CCl: Ea = 219 ± 2 kJ/mol  (retro-[2+2] cycloaddition)
→ C=CCl.O=CCO: Ea = 272 ± 2 kJ/mol  (retro-[2+2] cycloaddition)